Loss of nitrogen, calculated reaction energy (electronic energies, gas phase; products apart; machine-learned potential, ±0.6 kcal/mol)

(reaction energy; kcal/mol)
- C=C(O)C(/C=C/C)N=N → C/C=C/C=C(/C)O.N#N: -61.2
- C=C(O)C(/C=C/C)N=N → C=C(O)/C=C/CC.N#N: -58.0
- C=C(O)C(/C=C/C)N=N → C=C(O)/C=C\CC.N#N: -55.1
- C=C(O)C(/C=C/C)N=N → C/C=C/C=C(\C)O.N#N: -60.6
- C=C1CCC1(CC)N=N → CCC1=C(C)CC1.N#N: -52.9
- CCC(C)C/N=N\C → CCC(C)CC.N#N: -62.4
- C[C@@H](F)[C@@]1([SiH3])C[C@@]1(C)N=N → CC(C)=C([SiH3])C(C)F.N#N: -57.3